Lowest calculated barriers found (electronic energies, gas phase; products apart; from a machine-learned potential, ±3 kJ/mol)

Start: O=C(NC(F)F)NC(F)(F)F
→ O/C(=N/C(F)(F)F)NC(F)F: ΔE = +43 kJ/mol; barrier 179 kJ/mol
→ O/C(=N/C(F)F)NC(F)(F)F: ΔE = +60 kJ/mol; barrier 202 kJ/mol
→ NC(F)F.O=C=NC(F)(F)F: ΔE = +87 kJ/mol; barrier 217 kJ/mol
→ NC(F)(F)F.O=C=NC(F)F: ΔE = +78 kJ/mol; barrier 222 kJ/mol
→ F.O=C(/N=C/F)NC(F)(F)F: ΔE = +85 kJ/mol; barrier 245 kJ/mol
→ F.O=C(/N=C\F)NC(F)(F)F: ΔE = +95 kJ/mol; barrier 252 kJ/mol
→ F.O=C(N=C(F)F)NC(F)F: ΔE = +104 kJ/mol; barrier 260 kJ/mol